Calculated reaction energies (electronic energies, gas phase; reactants and products apart; from a machine-learned potential, ±3 kJ/mol)

product, reaction energy (kJ/mol)

Start: CBC.CC(=O)OCC#N
CB(C)OCC#N.CC=O	-110
CB/N=C(/C)COC(C)=O	-151
CC1=[O+]CC(=N)[B-](C)(C)O1	-112
CB(C)C(C#N)OC(C)=O.[H][H]	-2
CB(C)/N=C\COC(C)=O	-169  (addition)
CB(C)OC(C)=O.CC#N	-219

---

Start: CBC.N#CCC(F)(F)F
CB(C)/N=C/CC(F)(F)F	-162  (addition)
CB/N=C(/C)CC(F)(F)F	-142
CB/C(CC(F)(F)F)=N\C	2
CB(C)F.N#CCC(F)F	-188

---

Start: CC(=O)NCC#N.CC(=O)O
CC(=O)NCC(=N)OC(C)=O	-27  (addition)
C=C(O)O/N=C/CNC(C)=O	229  (addition)

---

Start: CC1(C)CNCSS1
C=NCC(C)(C)SS	69
CC(C)=CNC[SH]=S	139
CC(C)(S)CNC=S	15
CC(C)=CNCSS	70
CC(C)C1NCSS1	12
CC1(C)CNC(S)S1	25
C=NCSSC(C)C	75

---

Start: Fc1cncs1.N#C/N=C(/Cl)Br
F[C@@]12C=N[C@@H](N=C1/N=C(/Cl)Br)S2	23  ([4+2] cycloaddition)
F[C@@]12N=C=N[C@](Cl)(Br)[C@@H]1N=CS2	48  ([4+2] cycloaddition)
F[C@@]12SC=N[C@@H]1N=C=N[C@@]2(Cl)Br	64  ([4+2] cycloaddition)
N=C=NC(Cl)(Br)c1ncsc1F	-61  (addition)
FC1=CN2N=C=N[C@@](Cl)(Br)[C@H]2S1	235  ([4+2] cycloaddition)

---

Start: NCOCC(=S)Cl
C=C(S)Cl.NC=O	-20
C=N.OCC(=S)Cl	71
Cl.NCOC=C=S	106  (loss of hydrogen chloride)
NCO/C=C(/S)Cl	26  ([1,3] hydrogen shift)

---

Start: C=C1OC(=S)[C@@]2(NS2)[C@H]1NC
C=C1OC(=S)/C(=[NH+]/[S-])C1NC	-19  (ring opening)
C=C1OC([S-])=C([S+]=N)C1NC	37  (ring opening)

---

Start: CCC1(C)NN=C(O)O1
CC/C(C)=[NH+]\N=C(/[O-])O	-26  (ring opening)
CC/C(C)=[NH+]/N=C(\[O-])O	-26  (ring opening)
CCC1(C)NNC(=O)O1	-61  ([1,3] hydrogen shift)
CCC(C)(O)NN=C=O	27